Calculated barriers for different R in [R]C=CC=C with nitrone ([3+2] cycloaddition) (electronic energies, gas phase; relative to separate molecules; lowest routes found; ±0.7 kcal/mol)

R = methyl: C=C/C=C/C.C=[N+](C)[O-] → C=C[C@H]1ON(C)C[C@@H]1C

barrier, kcal/mol
C=C/C=C/[SiH3].C=[N+](C)[O-] → C=C[C@H]1ON(C)C[C@@H]1[SiH3]: 12.3
C=CC=C.C=[N+](C)[O-] → C=CC1CCN(C)O1: 12.4
C=C/C=C/P(C)C.C=[N+](C)[O-] → C=C[C@H]1ON(C)C[C@@H]1P(C)C: 12.4
C=C/C=C/C#CC.C=[N+](C)[O-] → C=C[C@H]1ON(C)C[C@@H]1C#CC: 13.5
C=C/C=C/C.C=[N+](C)[O-] → C=C[C@H]1ON(C)C[C@@H]1C: 15.3
C=C/C=C/c1ccc(F)cc1.C=[N+](C)[O-] → C=C[C@H]1ON(C)C[C@@H]1c1ccc(F)cc1: 16.7